Isomers, calculated energies in kcal/mol (electronic energies, gas phase; best shapes found; machine-learned potential)

C/C=C1/CCSS1 < CCC1=CCSS1 < CCC(=S)/C=C\S < CCC(=S)C1CS1 < CCC(=S)CC=S
0.0, 0.9 ± 0.5, 12.4 ± 0.5, 14.9 ± 0.5, 19.5 ± 0.5

---

CC/C=C(\C)CNC=O < C=C(C)C(CC)OC=N < CC1(C)CCC1OC=N
0.0, 14.4 ± 0.6, 16.2 ± 0.6

---

CO[C@@H]1C(=O)CC[C@H]1C < CO[C@@H]1CC[C@@H](C)C1=O < COC1(O)C=C(C)CC1 < COC1=CC[C@@H](C)[C@@H]1O < CO[C@@]12CC[C@@H](C)[C@@H]1O2 < CO[C@@]1(C=O)CC[C@H]1C < C=[O+][C-]1CC[C@@H](C)[C@@H]1O
0.0, 0.6 ± 0.4, 2.9 ± 0.4, 8.4 ± 0.4, 17.6 ± 0.4, 22.8 ± 0.4, 59.5 ± 0.4

---

O=C1NCC1=S < O=C=C1CNS1 < [O-]C#CC[NH+]=S
0.0, 35.9 ± 0.4, 62.2 ± 2.1

---

Cn1ccc(C(=N)N)c1 < CC1=NC=C(C(=N)N)C1 < CC1C=C(C(=N)N)C=N1 < CC1C=NC=C1C(=N)N < N=C(N)C1=CN[C@@H]2C[C@H]12 < C[C@@H]1C[C@@]2(C=N1)N=C2N
0.0, 7.0 ± 0.6, 10.0 ± 0.6, 12.1 ± 0.6, 26.7 ± 0.6, 37.7 ± 0.6

---

BCC1=CC(=C)OC1C < BCC1=CCOC(C)=C1 < BC/C(C=C)=C/C(C)=O < BCC(=C=C)/C=C(/C)O < BCC(=C=C(C)O)C=C
0.0, 1.5 ± 0.6, 4.7 ± 0.6, 23.7 ± 0.6, 29.3 ± 0.6

---

C=C1NC=C1[C@@H]1CO[C@@H](C)C1 < C=C=C(C=N)C(=C)CC(C)O < C=C(CC(C)O)C1=CNC1=C < C=C(CC(C)O)C1=C(C)N=C1
0.0, 1.9 ± 0.8, 3.9 ± 0.8, 23.8 ± 0.8

---

C/C(=C/C=O)C1=CN1 < C=CO/C(C)=C1C=N\1 < C=CO/C(C)=C1C=N/1 < CC1(C2=CN2)C=CO1
0.0, 4.1 ± 0.6, 4.8 ± 0.6, 30.0 ± 0.6

---

NC(=O)C(S)(C=O)OC=O < O=CC1(S)NC(=O)OCO1 < N=C(O)OCOC(=S)C=O < N=C1OCOC1(C=O)[SH]=O < O=C[C@@]1(S)OCO[C@@]12NO2 < O=CC(=S)C1(OCO)NO1 < O[C@H]1N2O[C@]23OCO[C@]13S
0.0, 5.5 ± 0.7, 28.1 ± 0.7, 52.4 ± 0.7, 76.3 ± 0.7, 87.5 ± 0.7, 94.4 ± 0.7

---

BrC1=CCN=C1C1CC1 < C=C=C(Br)C(=N)C1CC1 < C=C=C(Br)C1=NC1CC < CC1=C(Br)C(C2CC2)=N1 < C=C=C(Br)N[C]C1CC1
0.0, 29.7 ± 0.6, 47.2 ± 0.6, 53.0 ± 0.7, 76.1 ± 0.6